Calculated reaction energies (gas phase, electronic energies; reactants and products apart; closed-shell steps only; machine-learned potential)

Reactant: C=CC1=CCC(C)=C1S
Product: C=CC1=C(S)C(C)=CC1
Reaction energy: -0.15 ± 0.03 eV

Reactant: C=CC1=CCC(C)=C1S
Product: C=CC1=CCC(C)C1=S
Reaction energy: -0.20 ± 0.03 eV

Reactant: C=CC1=CCC(C)=C1S
Product: C=CC1=CC[C@]2(C)S[C@H]12
Reaction energy: -0.03 ± 0.03 eV

Reactant: C=CC1=CCC(C)=C1S
Product: C[C@@]12C[C@H]3C(=C1S)[C@H]3C2
Reaction energy: 2.79 ± 0.03 eV

* * *

Reactant: ON1CCC=CC1F
Product: F.ON1C=CC=CC1
Reaction energy: 0.62 ± 0.02 eV

Reactant: ON1CCC=CC1F
Product: FC1=NCCC=C1.O
Reaction energy: -1.25 ± 0.02 eV

Reactant: ON1CCC=CC1F
Product: FC1C=CCC=N1.O
Reaction energy: -0.95 ± 0.02 eV

Reactant: ON1CCC=CC1F
Product: F[C@H]1C[C@H]2CCN1O2
Reaction energy: -0.11 ± 0.02 eV

Reactant: ON1CCC=CC1F
Product: F[C@H]1[C@H]2CCCN1O2
Reaction energy: 0.68 ± 0.02 eV

* * *

Reactant: S=C=C(S)/C=C/S
Product: S=C1C(S)=CC1S
Reaction energy: -0.06 ± 0.02 eV

Reactant: S=C=C(S)/C=C/S
Product: S=C1SC1/C=C/S
Reaction energy: -0.12 ± 0.02 eV

Reactant: S=C=C(S)/C=C/S
Product: S=C=C(S)CC=S
Reaction energy: 0.19 ± 0.02 eV

* * *

Reactant: C=CC(=S)C(C)(C)F
Product: CC(C)(F)C1=CCS1
Reaction energy: 0.08 ± 0.02 eV

Reactant: C=CC(=S)C(C)(C)F
Product: CC(C)(F)[C@]12C[C@H]1S2
Reaction energy: 0.99 ± 0.02 eV

Reactant: C=CC(=S)C(C)(C)F
Product: C=CC(=S)C(=C)C.F
Reaction energy: 0.61 ± 0.02 eV

Reactant: C=CC(=S)C(C)(C)F
Product: C=C=C(S)C(C)(C)F
Reaction energy: 0.64 ± 0.02 eV

Reactant: C=CC(=S)C(C)(C)F
Product: CC1(F)CCCC1=S
Reaction energy: -0.64 ± 0.02 eV

* * *

Reactant: C=CC(=O)CO.C[C@]1(F)N[C@H]1Br
Product: C[C@@]1(F)[C@H](Br)N1C/C=C(\O)CO
Reaction energy: -0.47 ± 0.04 eV

Reactant: C=CC(=O)CO.C[C@]1(F)N[C@H]1Br
Product: OC/C(O)=C/CC[C@]1(F)N[C@H]1Br
Reaction energy: -0.45 ± 0.04 eV

* * *

Reactant: C=C1C=C(O)C1
Product: C=C1CC(=O)C1
Reaction energy: -0.44 ± 0.01 eV

Reactant: C=C1C=C(O)C1
Product: C=C(C)C=C=O
Reaction energy: -0.70 ± 0.01 eV

Reactant: C=C1C=C(O)C1
Product: CC1=CC(=O)C1
Reaction energy: -0.66 ± 0.01 eV

Reactant: C=C1C=C(O)C1
Product: CC1=CC(O)=C1
Reaction energy: 1.46 ± 0.01 eV

* * *

Reactant: CC(=S)/N=C\N.N#CSC1=CC1
Product: CC1=N[C@H](N)[C@@]2(SC#N)C[C@H]2S1
Reaction energy: -2.31 ± 0.04 eV

Reactant: CC(=S)/N=C\N.N#CSC1=CC1
Product: CC1=N[C@H](N)[C@]2(SC#N)C[C@@H]2S1
Reaction energy: -2.31 ± 0.04 eV

Reactant: CC(=S)/N=C\N.N#CSC1=CC1
Product: CC1=NC(N)N=C(SC2=CC2)S1
Reaction energy: -0.81 ± 0.04 eV

Reactant: CC(=S)/N=C\N.N#CSC1=CC1
Product: C[C@H](/N=C\N)S[C@@H]1C=C1SC#N
Reaction energy: -0.38 ± 0.04 eV

* * *

Reactant: O=C[C@H]1CCCC[C@@H]1N=O
Product: O[C@@H]1ON=C2CCCC[C@@H]21
Reaction energy: -1.09 ± 0.03 eV

Reactant: O=C[C@H]1CCCC[C@@H]1N=O
Product: O=[N+]=CCCCC/C=C\[O-]
Reaction energy: 2.15 ± 0.09 eV

Reactant: O=C[C@H]1CCCC[C@@H]1N=O
Product: CCCCC(C=C=O)N=O
Reaction energy: 0.92 ± 0.03 eV